Addition: 10 computed examples (gas phase, no zero-point energy; relative to separate molecules; closed-shell steps only; machine-learned potential)

barrier in kcal/mol
C/C(N)=C(/C)S.CC1(C)C=N1>>C=C(N)[C@](C)(S)[C@@H]1NC1(C)C  22.1 ± 0.8
CC1=CC(=O)C=CC1=O.[CH2-][S+](C)C>>Cc1cc(OC[S+](C)C)ccc1[O-]  22.5 ± 1.0
CC(O)(Br)N=O.CNOC(C)=N>>C=C(NN(O)C(C)(O)Br)ONC  29.4 ± 0.8
C=C(C)SNS.CC1C/C1=N\O>>C[C@H]1C[C@]1(N=O)C(C)(C)SNS  39.3 ± 0.8
CC1=CN(S)C1.CN(S)PC#N>>C=C1CN(S)C1C(=N)PN(C)S  41.4 ± 0.9
FC1C=CNO1.NCC(N)S>>NC[C@H](S)N[C@H]1C[C@H](F)ON1  43.6 ± 0.8
CC(C)SC=O.NOCC(O)O>>CC(C)S[C@H](O)O[C@H](O)CON  45.4 ± 0.8
C=C(Cl)C=N.CC1=C(S)C1F>>CC1=C(SC[C@H](Cl)C=N)[C@H]1F  51.2 ± 0.8
CO[C@H]1C[C@@H]1N.O=NPC=S>>CO[C@H]1C[C@@]1(N)[C@H](S)PN=O  51.3 ± 2.2
C=C(Cl)C=O.OCCC(S)Br>>O=C[C@H](Cl)C[C@@](S)(Br)CCO  80.0 ± 0.8